Isomers by computed energy, eV (gas phase, electronic energies; best shapes found; ±0.02 eV)

isomer,energy
C=CP1C=CCO1,0.00
C1=P[C@@H]2C[C@H]1CO2,0.37
C1=COCCP=C1,0.52
C=C/C=P/CC=O,0.60
C1=CP=CCCO1,0.60
C=C/C=P\CC=O,0.71
C1=CP2CC2OC1,0.86
C=CO/C=C\C=P,1.40